Calculated barriers (gas phase, electronic energies; relative to separate molecules; closed-shell steps only; ±0.8 kcal/mol)

reactant: F/[CH:1]=C1\C=C[NH:2][CH2:3]1
product: F[CH:1]1/C(=C/C=[NH:2])[CH2:3]1
bonds: broken N2–C3; formed C1–C3
barrier: 62.5 kcal/mol

reactant: F/[CH:1]=C1\C=CN[CH2:2]1
product: F[CH2:1]c1cc[nH][cH:2]1
bonds: broken C2–H3; formed C1–H3
barrier: 68.2 kcal/mol

reactant: F/[CH:1]=C1\C=C[NH:2]C1
product: F[CH2:1]C1=CC=[N:2]C1
bonds: broken N2–H3; formed C1–H3
barrier: 79.4 kcal/mol


reactant: N/[CH:1]=[N:2]/OC=O.NCO[C:3]#C[OH:4]
product: NCO[C:3](=C=[O:4])[CH:1](N)[NH:2]OC=O
bonds: broken O4–H5; formed C1–C3, N2–H5
barrier: 7.7 kcal/mol

reactant: O=CO/[N:2]=C/[NH2:1].O[C:6]#C[O:5][CH2:4][NH2:3]
product: O=CO[NH:2]C=[NH:1].O[CH:6]=C=[O:5].[NH:3]=[CH2:4]
bonds: broken N1–H7, N3–H8, C4–O5; formed N2–H8, H7–C6
barrier: 14.4 kcal/mol


reactant: CCO[C:3](C)=[CH2:2].NCC(F)(F)[OH:1]
product: CCO[CH:3](C)[CH2:2][O:1]C(F)(F)CN
bonds: broken O1–H4; formed O1–C2, H4–C3
barrier: 65.9 kcal/mol

reactant: CCO[C:3](C)=[CH2:2].OC(F)(F)C[NH2:1]
product: CCO[CH:3](C)[CH2:2][NH:1]CC(O)(F)F
bonds: broken N1–H4; formed N1–C2, H4–C3
barrier: 82.5 kcal/mol